Calculated relative energies of isomers, kJ/mol (gas phase, electronic energies; best shapes found; ±2 kJ/mol)

OC[C@H]1O[C@H](Cl)NC1=S < OC[C@H]1O[C@H](Cl)N=C1S < OCC(O)C(=S)/N=C/Cl < OC[C@H]1OC=[NH+][C@]1([S-])Cl
0, 42, 94, 103

---

CC1OC(Br)=CS1 < C/C=[S+]\C=C(/[O-])Br < C=CO/C(Br)=C\S < C=COC(Br)C=S
0, 58, 77, 84